Computed reactions and their energies (gas phase, electronic energies; products apart; closed-shell steps only; ±2 kJ/mol)

reaction, reaction energy (kJ/mol)
C=CC1=NC(N)CO1>>C=CC(=N)OCC=N  +65
C=CC1=NC(N)CO1>>C=Cc1ncco1.N  +20
C=CC1=NC(N)CO1>>C=CC(=O)/N=C(\C)N  -48
C=CC1=NC(N)CO1>>C=CC1(N)N=CCO1  +45
C=CC1=NC(N)CO1>>NC/C=C1\N=CCO1  +47
C=CC1=NC(N)CO1>>C/C=C1/N=C(N)CO1  -24
C=CC1=NC(N)CO1>>C/C=C1\N=C(N)CO1  -23
C=CC1=NC(N)CO1>>C=C/C(=N/C=N)OC  +87
C=C(/N=C\C)C(C)(C)O>>C=C/N=C(\C)C(C)(C)O  -18
C=C(/N=C\C)C(C)(C)O>>C=C=NCC.CC(C)=O  +83
C=C(/N=C\C)C(C)(C)O>>CC(C)(O)C1=NCCC1  -91
C=C(/N=C\C)C(C)(C)O>>C/C=N\[C@]1(C)C[C@@]1(C)O  +50
C=C(/N=C\C)C(C)(C)O>>C.C=C1N=COC1(C)C  -22
C=C(/N=C\C)C(C)(C)O>>C.C=C(/N=C\C)C(C)=O  +35
C=C(/N=C\C)C(C)(C)O>>C=C1N[C@H](C)C[C@]1(C)O  -62